Easiest reactions found, calculated (gas phase, electronic energies; reactants and products apart; closed-shell steps only; from a machine-learned potential)

From C=NC#CBO.CC(C)=C(C)O
1. CC1(C)CN=C=C(BO)C1(C)O; ΔE = -23.6 ± 0.8 kcal/mol, activation energy 18.4 ± 0.8 kcal/mol  ([4+2] cycloaddition)
2. C=C(O)C(C)(C)N(C)C#CBO; ΔE = -20.3 ± 0.8 kcal/mol, activation energy 39.2 ± 0.8 kcal/mol  (addition)

From CC1=C2CC1OCO2
1. C=O.CC1=CCC1=O; ΔE = -48.7 ± 0.3 kcal/mol, activation energy 1.8 ± 0.3 kcal/mol  (retro-[4+2] cycloaddition)

From CC1=CON(CS)C1
1. CC1(C=O)CN1CS; ΔE = -19.1 ± 0.6 kcal/mol, activation energy 37.0 ± 2.1 kcal/mol  ([1,3] shift of a group)
2. C[C@@H]1CN2CS[C@@H]1O2; ΔE = -15.1 ± 0.6 kcal/mol, activation energy 42.6 ± 0.6 kcal/mol

From C=C1OC[C@@H]([C@@H](C)F)C(=C)S1
1. C=CC1COC(=C)SC1=C.F; ΔE = +17.5 ± 0.8 kcal/mol, activation energy 60.5 ± 0.8 kcal/mol  (loss of hydrogen fluoride)
2. C=C1SC(=O)CC[C@H]1[C@@H](C)F; ΔE = -27.1 ± 0.8 kcal/mol, activation energy 73.7 ± 2.1 kcal/mol  ([1,3] shift of a group)
3. C#COC[C@H](C(=C)S)[C@@H](C)F; ΔE = +42.9 ± 0.8 kcal/mol, activation energy 78.9 ± 0.8 kcal/mol
4. C#CSC(=C)[C@@H](CO)[C@@H](C)F; ΔE = +31.6 ± 0.8 kcal/mol, activation energy 79.3 ± 0.8 kcal/mol
5. C=C1OCC(C(C)F)=C([CH2-])[SH+]1; ΔE = +74.2 ± 0.8 kcal/mol, activation energy 81.0 ± 0.8 kcal/mol  (hydrogen shift)
6. C=C1S[C@]2(C)OC[C@H]1[C@@]2(C)F; ΔE = -18.3 ± 0.8 kcal/mol, activation energy 87.1 ± 0.8 kcal/mol
7. C=C1OC[C@H]2[C@H](F)CC[C@@H]2S1; ΔE = -10.9 ± 0.8 kcal/mol, activation energy 112.3 ± 0.8 kcal/mol
8. C=C1S[C@@H]2C[C@](C)(F)[C@@H]1CO2; ΔE = +100.1 ± 0.8 kcal/mol, activation energy 121.0 ± 0.8 kcal/mol

From CC(=C=S)C1=NOO1.CO/C=C\S
1. CO[C@@H]1[C@H](S)C(=S)C(C)=C2OON21; ΔE = -27.5 ± 0.9 kcal/mol, activation energy 19.7 ± 0.9 kcal/mol  ([4+2] cycloaddition)

From C=C(Cl)C=C=O.NOC(N)Cl
1. C=C(Cl)/C=C(/O)NC(Cl)ON; ΔE = -15.9 ± 0.8 kcal/mol, activation energy 34.5 ± 0.8 kcal/mol  (addition)

From CC(=S)[C@@](C)(F)[C@]12C[C@H]1C2
1. C=CC(=C)C(C)(F)C(C)=S; ΔE = -21.8 ± 0.7 kcal/mol, activation energy 45.1 ± 0.7 kcal/mol
2. C=C(S)[C@@](C)(F)[C@]12C[C@H]1C2; ΔE = +5.0 ± 0.7 kcal/mol, activation energy 59.4 ± 0.7 kcal/mol  ([1,3] hydrogen shift)

From CC#C[C@@]1(Br)[C@H](C)[C@H]2O[C@H]21
1. CC#C[C@@]1(Br)[C@H](C)[C@@H]1C=O; ΔE = -20.3 ± 0.7 kcal/mol, activation energy 48.3 ± 0.7 kcal/mol
2. Br.C=C=C=C1[C@H](C)[C@H]2O[C@@H]12; ΔE = +29.5 ± 0.8 kcal/mol, activation energy 50.6 ± 0.7 kcal/mol  (loss of hydrogen bromide)
3. CC#C[C@@]1(Br)C(C)=C[C@H]1O; ΔE = -18.7 ± 0.7 kcal/mol, activation energy 61.8 ± 0.7 kcal/mol

From C=C(Br)N(C)C.OC/C(O)=C/S
1. CN(C)[C@@H](Br)C[C@@](O)(C=S)CO; ΔE = -27.8 ± 0.8 kcal/mol, activation energy 26.4 ± 0.8 kcal/mol  (addition)
2. CN(C)[C@@H](Br)C[C@H](S)C(=O)CO; ΔE = -39.4 ± 0.8 kcal/mol, activation energy 35.5 ± 0.8 kcal/mol  (addition)
3. CN(C)C(Br)CS/C=C(\O)CO; ΔE = -31.1 ± 0.8 kcal/mol, activation energy 57.0 ± 0.9 kcal/mol  (addition)
4. CN(C)C(Br)COC/C(O)=C/S; ΔE = -18.6 ± 0.8 kcal/mol, activation energy 62.1 ± 0.8 kcal/mol  (addition)
5. CN(C)C(Br)CO/C(=C\S)CO; ΔE = -13.0 ± 0.8 kcal/mol, activation energy 62.7 ± 0.8 kcal/mol  (addition)

From C=CNC1=C(C)NNOC1
1. C=CNC(=C)C(C)=N.N=O; ΔE = +17.0 ± 2.1 kcal/mol, activation energy 31.7 ± 0.7 kcal/mol  (retro-[4+2] cycloaddition)
2. C=CN/C(C[O-])=C(\C)[NH+]=N; ΔE = +24.1 ± 0.7 kcal/mol, activation energy 35.0 ± 0.7 kcal/mol  (ring opening)
3. C=CNC(C=O)/C(C)=[NH+]\[NH-]; ΔE = -14.7 ± 0.7 kcal/mol, activation energy 38.4 ± 0.7 kcal/mol
4. C=CN/C(C[O-])=C(\C)N=[NH2+]; ΔE = +20.1 ± 0.7 kcal/mol, activation energy 65.2 ± 0.7 kcal/mol
5. C=CN[C@@]12CONN1[C@H]2C; ΔE = +12.1 ± 0.7 kcal/mol, activation energy 75.5 ± 0.7 kcal/mol
6. CC1=C(N2CC2)CONN1; ΔE = +16.3 ± 0.7 kcal/mol, activation energy 75.7 ± 0.7 kcal/mol

From C/C(S)=C(\CCl)C(N)O
1. C/C([S-])=C(\CCl)C([NH3+])O; ΔE = +4.0 ± 0.6 kcal/mol, activation energy 8.4 ± 0.6 kcal/mol  ([1,5] hydrogen shift)
2. CC(=S)/C(=C/N)CCl.O; ΔE = -0.2 ± 0.6 kcal/mol, activation energy 23.1 ± 0.6 kcal/mol  (loss of water)
3. C/C(S)=C(/C=O)CCl.N; ΔE = +4.5 ± 0.6 kcal/mol, activation energy 36.6 ± 0.6 kcal/mol  (loss of ammonia)
4. C=C(C(C)=S)C(N)O.Cl; ΔE = +11.1 ± 0.6 kcal/mol, activation energy 41.5 ± 0.7 kcal/mol  (loss of hydrogen chloride)
5. CC(=S)[C@@H](CCl)[C@H](N)O; ΔE = -3.7 ± 0.6 kcal/mol, activation energy 48.1 ± 0.6 kcal/mol
6. C/C(S)=C(/C=N)CCl.O; ΔE = +7.2 ± 0.6 kcal/mol, activation energy 54.1 ± 0.7 kcal/mol  (loss of water)
7. CC(O)(S)/C(=C\N)CCl; ΔE = -1.9 ± 0.6 kcal/mol, activation energy 63.4 ± 0.6 kcal/mol  ([1,3] shift of a group)

From C=C(C)C1=C(C)N(S)CO1
1. C=C1C(=C(C)C)OCN1S; ΔE = +1.5 ± 0.7 kcal/mol, activation energy 41.7 ± 0.8 kcal/mol  ([1,5] hydrogen shift)
2. C=C(C)C1=[O+]CN([S-])C1C; ΔE = +25.8 ± 2.1 kcal/mol, activation energy 43.8 ± 0.7 kcal/mol  ([1,3] hydrogen shift)
3. C=C(C)C1OC[N+]([S-])=C1C; ΔE = -3.9 ± 0.7 kcal/mol, activation energy 52.3 ± 0.7 kcal/mol  ([1,4] hydrogen shift)
4. C=C(C)C(=O)/C(C)=N\CS; ΔE = -11.6 ± 0.7 kcal/mol, activation energy 53.0 ± 2.1 kcal/mol
5. CC(C)=C1OCN2SC12C; ΔE = -1.2 ± 0.7 kcal/mol, activation energy 56.6 ± 0.8 kcal/mol
6. CC1=C(/C(C)=N/S)OCC1; ΔE = -10.5 ± 0.7 kcal/mol, activation energy 67.9 ± 2.1 kcal/mol  ([1,5] shift of a group)